Lowest calculated barriers found (gas phase, electronic energies; reactants and products apart; closed-shell steps only; machine-learned potential)

{
 "reactant": "CO/C(N)=C(/Br)C(C)=O",
 "reactions_kcal_mol": [
  {
   "product": "COC1(N)OC(C)=C1Br",
   "barrier": 23.7,
   "reaction_energy": 20.9,
   "error": 0.6,
   "type": "ring closure (ring of 4)"
  },
  {
   "product": "CO/C(C)=C(/Br)C(N)=O",
   "barrier": 50.2,
   "reaction_energy": -6.1,
   "error": 0.6,
   "type": "[1,5] shift of a group"
  },
  {
   "product": "C[OH+]C(=N)/C(Br)=C(/C)[O-]",
   "barrier": 52.2,
   "reaction_energy": 45.9,
   "error": 0.6,
   "type": "[1,3] hydrogen shift"
  },
  {
   "product": "C=C(O)/C(Br)=C(/N)OC",
   "barrier": 64.8,
   "reaction_energy": 12.8,
   "error": 0.6,
   "type": "[1,3] hydrogen shift"
  }
 ]
}

{
 "reactant": "CC(C)N1CNC1",
 "reactions_kcal_mol": [
  {
   "product": "C=N.C=NC(C)C",
   "barrier": 50.0,
   "reaction_energy": 6.2,
   "error": 2.1,
   "type": "retro-[2+2] cycloaddition"
  },
  {
   "product": "C1NCN1.C=CC",
   "barrier": 74.4,
   "reaction_energy": 25.7,
   "error": 0.5,
   "type": "loss of propene"
  }
 ]
}

{
 "reactant": "CN1[C@@H](O)[C@@H]2N[Si@@H]21",
 "reactions_kcal_mol": [
  {
   "product": "CN[Si@H]1N[C@H]1C=O",
   "barrier": 35.8,
   "reaction_energy": -41.1,
   "error": 0.5
  }
 ]
}

{
 "reactant": "C/N=C/N1CO1.FC1C=N1",
 "reactions_kcal_mol": [
  {
   "product": "C=N[C@@H]([C@H]1N[C@@H]1F)N1CO1",
   "barrier": 26.8,
   "reaction_energy": -28.0,
   "error": 0.7,
   "type": "addition"
  },
  {
   "product": "C=N[C@@H]([C@@H]1N[C@@H]1F)N1CO1",
   "barrier": 29.3,
   "reaction_energy": -27.4,
   "error": 0.7,
   "type": "addition"
  },
  {
   "product": "CN[C@@H]([C@H]1N=C1F)N1CO1",
   "barrier": 37.9,
   "reaction_energy": -15.9,
   "error": 0.7,
   "type": "addition"
  },
  {
   "product": "CNC(N1CO1)N1C=C1F",
   "barrier": 53.1,
   "reaction_energy": 24.7,
   "error": 0.7,
   "type": "addition"
  }
 ]
}

{
 "reactant": "C=C/C(N)=N\\CCC=S",
 "reactions_kcal_mol": [
  {
   "product": "C/C=C(N)\\N=C\\CC=S",
   "barrier": 38.0,
   "reaction_energy": 4.1,
   "error": 0.6,
   "type": "[1,5] hydrogen shift"
  }
 ]
}

{
 "reactant": "CN(C=N)CS",
 "reactions_kcal_mol": [
  {
   "product": "CN(C=[NH2+])C[S-]",
   "barrier": 14.0,
   "reaction_energy": 12.3,
   "error": 0.4,
   "type": "[1,5] hydrogen shift"
  },
  {
   "product": "C[NH+](C=N)C[S-]",
   "barrier": 40.1,
   "reaction_energy": 33.0,
   "error": 0.4,
   "type": "[1,3] hydrogen shift"
  },
  {
   "product": "CN/C=N/CS",
   "barrier": 78.4,
   "reaction_energy": 3.0,
   "error": 0.5,
   "type": "[1,3] shift of a group"
  }
 ]
}

{
 "reactant": "CCC[C@@](C)(O)N[C@@H](C)P",
 "reactions_kcal_mol": [
  {
   "product": "CC(N)P.CCCC(C)=O",
   "barrier": 39.2,
   "reaction_energy": 7.2,
   "error": 0.7
  },
  {
   "product": "CCC/C(C)=N/C(C)P.O",
   "barrier": 49.7,
   "reaction_energy": 7.7,
   "error": 0.7,
   "type": "loss of water"
  },
  {
   "product": "C=C(CCC)NC(C)P.O",
   "barrier": 52.6,
   "reaction_energy": 12.2,
   "error": 0.7,
   "type": "loss of water"
  },
  {
   "product": "CC/C=C(\\C)NC(C)P.O",
   "barrier": 54.1,
   "reaction_energy": 14.2,
   "error": 0.7,
   "type": "loss of water"
  },
  {
   "product": "C/C=N/C(C)(O)CCC.P",
   "barrier": 54.7,
   "reaction_energy": 13.8,
   "error": 0.7
  },
  {
   "product": "C.CCCC(=O)NC(C)P",
   "barrier": 71.7,
   "reaction_energy": -9.1,
   "error": 0.7,
   "type": "loss of methane"
  }
 ]
}

{
 "reactant": "C[C@@H](S)[C@]1(OCF)CNO1",
 "reactions_kcal_mol": [
  {
   "product": "C=N.CC(S)C(=O)OCF",
   "barrier": 48.1,
   "reaction_energy": -37.5,
   "error": 2.1,
   "type": "retro-[2+2] cycloaddition"
  },
  {
   "product": "C[C@@H](S)[C@@](O)(C=N)OCF",
   "barrier": 56.0,
   "reaction_energy": -45.0,
   "error": 2.1
  },
  {
   "product": "C/C(S)=C1\\CNO1.OCF",
   "barrier": 61.6,
   "reaction_energy": 26.0,
   "error": 0.8
  },
  {
   "product": "CC(S)C(=O)CNOCF",
   "barrier": 77.6,
   "reaction_energy": -14.3,
   "error": 0.7
  }
 ]
}

{
 "reactant": "ON[C@@H]1O[C@H](O)S1",
 "reactions_kcal_mol": [
  {
   "product": "O=CO.ONC=S",
   "barrier": 23.1,
   "reaction_energy": -8.1,
   "error": 0.5,
   "type": "retro-[2+2] cycloaddition"
  },
  {
   "product": "O=CNO.OC=S",
   "barrier": 25.1,
   "reaction_energy": -4.1,
   "error": 0.5,
   "type": "retro-[2+2] cycloaddition"
  },
  {
   "product": "O=CSC(O)NO",
   "barrier": 49.2,
   "reaction_energy": -9.5,
   "error": 0.5
  }
 ]
}

{
 "reactant": "Cc1csc(N)c1.SC1=C2OC12",
 "reactions_kcal_mol": [
  {
   "product": "CC1=C[C@@H](N)S[C@@H]1SC1=C2O[C@H]21",
   "barrier": 27.0,
   "reaction_energy": -3.2,
   "error": 0.8,
   "type": "addition"
  }
 ]
}

{
 "reactant": "C/C=C(/C)OCC(F)OC",
 "reactions_kcal_mol": [
  {
   "product": "C=C(F)OC.CCC(C)=O",
   "barrier": 54.7,
   "reaction_energy": 1.5,
   "error": 0.7
  },
  {
   "product": "C/C=C(/C)O/C=C\\OC.F",
   "barrier": 56.4,
   "reaction_energy": 20.6,
   "error": 0.7,
   "type": "loss of hydrogen fluoride"
  },
  {
   "product": "CO[C@@H](F)C[C@@H](C)C(C)=O",
   "barrier": 75.3,
   "reaction_energy": -24.8,
   "error": 2.1,
   "type": "[1,3] shift of a group"
  },
  {
   "product": "C/C=C(/C)O.C=C(F)OC",
   "barrier": 79.3,
   "reaction_energy": 12.1,
   "error": 0.7
  }
 ]
}

{
 "reactant": "C=C[C@@H]1N=CO[C@H]1C",
 "reactions_kcal_mol": [
  {
   "product": "C=CC(C)/C=N\\C=O",
   "barrier": 62.7,
   "reaction_energy": 8.0,
   "error": 0.6
  },
  {
   "product": "C=C/C(CC)=N/C=O",
   "barrier": 65.7,
   "reaction_energy": 1.1,
   "error": 0.6
  },
  {
   "product": "C=CC(C=C)/N=C\\O",
   "barrier": 66.2,
   "reaction_energy": 16.6,
   "error": 0.6
  },
  {
   "product": "C=CO/C=N\\C=C\\C",
   "barrier": 68.1,
   "reaction_energy": 24.3,
   "error": 0.6
  },
  {
   "product": "[C-]#[N+][C@@H](C=C)[C@H](C)O",
   "barrier": 72.0,
   "reaction_energy": 19.1,
   "error": 0.6
  },
  {
   "product": "C[C@@H]1O[C@H]2C=C[C@@H]1N2",
   "barrier": 75.8,
   "reaction_energy": 10.1,
   "error": 0.6
  },
  {
   "product": "C=C[C-]1[NH+]=COC1C",
   "barrier": 76.8,
   "reaction_energy": 40.8,
   "error": 0.6,
   "type": "[1,2] hydrogen shift"
  },
  {
   "product": "C=CC(C=C)NC=O",
   "barrier": 78.7,
   "reaction_energy": 2.9,
   "error": 0.6
  },
  {
   "product": "C#C.CC1C=NCO1",
   "barrier": 81.6,
   "reaction_energy": 47.7,
   "error": 0.6,
   "type": "loss of acetylene"
  },
  {
   "product": "[CH]/N=C(\\C=C)C(C)O",
   "barrier": 85.3,
   "reaction_energy": 46.4,
   "error": 0.6
  }
 ]
}